Computed reactions and their energies (gas phase, no zero-point energy; reactants and products apart; from a machine-learned potential)

C[NH2:3].Cc1ccc(/[CH:1]=[CH:2]/C=O)cc1>>Cc1ccc([CH2:1][CH:2](C=O)[NH:3]C)cc1
broken N3–H4; formed C1–H4, C2–N3
ΔE -0.53 ± 0.04 eV

C[NH2:3].Cl/[CH:1]=C/C=[O:2]>>C[NH:3][CH:1](Cl)/C=C\[OH:2]
broken N3–H4; formed C1–N3, O2–H4
ΔE -0.84 ± 0.02 eV

C[NH2:3].O=C/C=[CH:1]/[Cl:2]>>C[NH:3]/[CH:1]=C/C=O.[ClH:2]
broken C1–Cl2, N3–H4; formed C1–N3, Cl2–H4
ΔE -0.60 ± 0.02 eV

C[NH2:3].Cl/C=C/[CH:1]=[O:2]>>C[NH:3][CH:1](/C=C/Cl)[OH:2]
broken N3–H4; formed C1–N3, O2–H4
ΔE -0.47 ± 0.02 eV

C[NH2:5].Cl/[CH:1]=[CH:2]/[CH:3]=[O:4]>>C[NH:5][C@@H:2]1[C@@H:1](Cl)[C@@H:3]1[OH:4]
broken N5–H6; formed C1–C3, C2–N5, O4–H6
ΔE 0.01 ± 0.02 eV

C[NH2:3].Cl/[CH:1]=C/C=[O:2]>>C[NH:3][CH:1](Cl)/C=C/[OH:2]
broken N3–H4; formed C1–N3, O2–H4
ΔE -0.66 ± 0.02 eV

Cl/[CH:1]=C/C=[O:2].N[CH3:3]>>N[CH2:3][CH:1](Cl)/C=C\[OH:2]
broken C3–H4; formed C1–C3, O2–H4
ΔE -0.83 ± 0.02 eV

C(C=[O:2])=[CH2:1].C[NH2:3]>>C[NH:3][CH2:1]/C=C\[OH:2]
broken N3–H4; formed C1–N3, O2–H4
ΔE -0.60 ± 0.02 eV

C=C[CH:1]=[O:2].C[NH2:3]>>C=C[CH:1]([OH:2])[NH:3]C
broken N3–H4; formed C1–N3, O2–H4
ΔE -0.46 ± 0.02 eV

C[NH2:3].O=C[CH:2]=[CH2:1]>>C[NH:3][CH2:1][CH2:2]C=O
broken N3–H4; formed C1–N3, C2–H4
ΔE -0.78 ± 0.02 eV

COC/[CH:1]=[CH:2]\C=O.C[NH2:3]>>COC[CH:1]([CH2:2]C=O)[NH:3]C
broken N3–H4; formed C1–N3, C2–H4
ΔE -0.85 ± 0.03 eV

CC(C)/[CH:1]=C\C=[O:2].C[NH2:3]>>CC(C)[CH:1](/C=C\[OH:2])[NH:3]C
broken N3–H4; formed C1–N3, O2–H4
ΔE -0.66 ± 0.03 eV

CC(C)/C=C\[CH:1]=[O:2].C[NH2:3]>>CC(C)/C=C\[CH:1]([OH:2])[NH:3]C
broken N3–H4; formed C1–N3, O2–H4
ΔE -0.47 ± 0.03 eV

CC(=O)/[CH:1]=C/C=[O:2].C[NH2:3]>>CC(=O)[CH:1](/C=C\[OH:2])[NH:3]C
broken N3–H4; formed C1–N3, O2–H4
ΔE -0.67 ± 0.03 eV

CC(=O)/C=[CH:1]/[CH:2]=O.C[NH2:3]>>CC(=O)C=[CH2:1].C[NH:3][CH:2]=O
broken C1–C2, N3–H4; formed C1–H4, C2–N3
ΔE -0.58 ± 0.03 eV

CS/C=C/[CH:1]=[O:2].C[NH2:3]>>CS/C=C/[CH:1]([OH:2])[NH:3]C
broken N3–H4; formed C1–N3, O2–H4
ΔE -0.26 ± 0.02 eV

CS/[CH:1]=[CH:2]/C=O.C[NH2:3]>>CS[CH2:1][CH:2](C=O)[NH:3]C
broken N3–H4; formed C1–H4, C2–N3
ΔE -0.49 ± 0.02 eV

CS/[CH:1]=C/C=[O:2].N[CH3:3]>>CS[CH2:1]/C=C\[O:2][CH2:3]N
broken C3–H4; formed C1–H4, O2–C3
ΔE -0.26 ± 0.02 eV

C[NH2:3].F/[CH:1]=C\C=[O:2]>>C[NH:3][CH:1](F)/C=C\[OH:2]
broken N3–H4; formed C1–N3, O2–H4
ΔE -0.90 ± 0.02 eV

C[NH2:3].F/C=C\[CH:1]=[O:2]>>C[NH:3][CH:1](/C=C\F)[OH:2]
broken N3–H4; formed C1–N3, O2–H4
ΔE -0.51 ± 0.02 eV

C[NH2:3].O=C/[CH:2]=[CH:1]\F>>C[NH:3][CH:1](F)[CH2:2]C=O
broken N3–H4; formed C1–N3, C2–H4
ΔE -1.15 ± 0.02 eV

CC(=O)/[CH:1]=[CH:2]\C=O.C[BH2:3]>>CC(=O)[CH:1]([CH2:2]C=O)[BH:3]C
broken B3–H4; formed C1–B3, C2–H4
ΔE -1.59 ± 0.03 eV

CS(=O)/[CH:1]=[CH:2]/C=O.C[BH2:3]>>CS(=O)[CH2:1][CH:2](C=O)[BH:3]C
broken B3–H4; formed C1–H4, C2–B3
ΔE -1.49 ± 0.03 eV

C[BH2:3].O=C/[CH:2]=[CH:1]/Oc1ccccc1>>C[BH:3][CH:2](C=O)[CH2:1]Oc1ccccc1
broken B3–H4; formed C1–H4, C2–B3
ΔE -1.29 ± 0.04 eV

B[CH3:3].C(/C=[CH:1]/Oc1ccccc1)=[O:2]>>B[CH2:3][CH:1](/C=C\[OH:2])Oc1ccccc1
broken C3–H4; formed C1–C3, O2–H4
ΔE -0.44 ± 0.04 eV

C[BH2:3].O=C/C=C/Oc1c[cH:1]cc[cH:2]1>>C[BH:3][CH:2]1C=C[CH2:1]C=C1O/C=C/C=O
broken B3–H4; formed C1–H4, C2–B3
ΔE -0.05 ± 0.04 eV

CC(=O)C/[CH:1]=[CH:2]\C=O.[CH3:3][BH2:4]>>CC(=O)C[C@H:1]([C@H:2](C=O)[BH2:4])[CH3:3]
broken C3–B4; formed C1–C3, C2–B4
ΔE -1.03 ± 0.03 eV

C[BH2:5].C[C:4](=O)[CH2:3]/C=[CH:1]\[CH:2]=O>>C[BH2-:5][CH:1](C=[CH2:3])[C:2]#[O+].C[CH:4]=O
broken C2–H6, C3–C4; formed C1–B5, C4–H6
ΔE 0.85 ± 0.03 eV